Computed reactions and their energies (electronic energies, gas phase; reactants and products apart; closed-shell steps only; machine-learned potential)

**C=CSN=O.CC(C)=NC=N**
→ CC(SN=O)C(C)(C)N=C=N: ΔE -29.0 ± 0.8 kcal/mol  (addition)

---

**CO[SiH]1CNCN=C1N**
→ CO[Si]1=C(N)[N-]C[NH2+]C1: ΔE 36.9 ± 0.6 kcal/mol  (hydrogen shift)
→ C=NC[SiH](OC)C(=N)N: ΔE 8.4 ± 0.6 kcal/mol
→ CO[Si]1(C)NCN=C1N: ΔE -35.9 ± 0.6 kcal/mol
→ C=N[C@@H](N)[Si@H](C=N)OC: ΔE 25.5 ± 0.6 kcal/mol
→ C=N.C=N/C(N)=[SiH]/OC: ΔE 68.7 ± 0.6 kcal/mol  (retro-[4+2] cycloaddition)
→ C.NC1=NC[NH+]2C[Si]12[O-]: ΔE 6.9 ± 0.6 kcal/mol  (loss of methane)

---

**CC(O)CPO**
→ C=CC.OPO: ΔE 4.5 ± 0.4 kcal/mol  (loss of propene)
→ C/C=C/PO.O: ΔE 14.8 ± 0.4 kcal/mol  (loss of water)
→ C=CCPO.O: ΔE 14.1 ± 0.4 kcal/mol  (loss of water)
→ CC(C)O.O=P: ΔE 27.1 ± 0.4 kcal/mol
→ CC=O.CPO: ΔE 14.5 ± 0.4 kcal/mol  (loss of acetaldehyde)
→ C.O=CCPO: ΔE 12.8 ± 0.4 kcal/mol  (loss of methane)
→ CC(CO)PO: ΔE 4.8 ± 0.4 kcal/mol

---

**CC1=C(O)N(C)O1.N=NC1=NC(=N)ON1**
→ CC1=C(OC2(N=N)NOC(=N)N2)N(C)O1: ΔE -12.8 ± 1.1 kcal/mol  (addition)

---

**CC1COC=C1C=O**
→ CC1CC1(C=O)C=O: ΔE 9.0 ± 0.3 kcal/mol  ([1,3] shift of a group)
→ CC(C)=C(C=O)C=O: ΔE 3.6 ± 0.3 kcal/mol
→ C=C(C)C(C=O)C=O: ΔE 9.4 ± 0.3 kcal/mol
→ CCC=C(C=O)C=O: ΔE 4.4 ± 0.3 kcal/mol
→ C[C@@H]1[C@@H]2OC[C@]12C=O: ΔE 37.8 ± 0.3 kcal/mol

---

**CCC(C)=C=CCBr**
→ C=C.CC#CCCBr: ΔE 26.8 ± 0.6 kcal/mol  (loss of ethylene)